Isomers by computed energy, kJ/mol (gas phase, no zero-point energy; best shapes found; ±2 kJ/mol)

| isomer | energy |
|---|---|
| O=C1C=CC(=O)C1Cl | 0 |
| C=CC(=O)C(Cl)=C=O | 98 |
| O=C1[C@@H]2C[C@@]1(Cl)C2=O | 182 |
| C=C=C(O)C(Cl)=C=O | 221 |
| O=C=CCOC#CCl | 305 |

---

| isomer | energy |
|---|---|
| CN(C=O)/C(N)=C/C=S | 0 |
| CN(C=O)/C(N)=C\C=S | 36 |
| CN1C(=N)/C(=C/S)C1O | 114 |
| CN(C=O)C(N)=C=CS | 123 |
| CN(C=O)C([NH3+])=C=C[S-] | 225 |

---

| isomer | energy |
|---|---|
| CC[C@H]1OC(=O)[C@H](C=O)[C@H]1O | 0 |
| CC[C@@H](O)[C@H]1C=COC(=O)O1 | 37 |
| CCC(OC=O)/C(O)=C\C=O | 56 |
| CC[C@H]1OC(=O)OC=C[C@H]1O | 58 |
| CCC(=O)C(O)/C=C\OC=O | 67 |
| CC[C@H]1OC(=O)OC[C@H]2O[C@@H]12 | 113 |

---

| isomer | energy |
|---|---|
| C/C=[N+](/C)[B-](F)(F)F | 0 |
| C=[N+](CC)[B-](F)(F)F | 16 |
| CCN(CF)B(F)F | 92 |